Easiest reactions found, calculated (electronic energies, gas phase; products apart; closed-shell steps only; from a machine-learned potential)

Start: O=C/C=C\C(=O)CC(=O)O
  O=C1C[C@@]2(O)OC=C[C@@H]1O2   barrier 32.3 ± 0.4 kcal/mol, energy change +4.0 ± 0.4 kcal/mol
  O=C1C=C(O)OC1/C=C\O   barrier 33.7 ± 0.4 kcal/mol, energy change +10.3 ± 0.4 kcal/mol
  O=C=C/C=C(\O)CC(=O)O   barrier 41.1 ± 0.4 kcal/mol, energy change +1.1 ± 0.4 kcal/mol  ([1,5] hydrogen shift)
  O=C=C[C@@H]1O[C@H]1CC(=O)O   barrier 57.2 ± 0.4 kcal/mol, energy change +21.2 ± 0.4 kcal/mol
  O=C/C=C\C(O)=C/C(=O)O   barrier 58.3 ± 0.4 kcal/mol, energy change +2.9 ± 0.4 kcal/mol  ([1,3] hydrogen shift)
  O=CCC1OC(=O)CC1=O   barrier 58.5 ± 0.4 kcal/mol, energy change -10.5 ± 0.4 kcal/mol
  O=C=C[C@@H]1O[C@@H](O)CC1=O   barrier 61.9 ± 0.5 kcal/mol, energy change +15.1 ± 0.4 kcal/mol


Start: C=CCCC(=O)/C=C\CO
  O=C1CC=CCC(CO)C1   barrier 54.2 ± 0.4 kcal/mol, energy change -17.4 ± 0.4 kcal/mol


Start: C=CCCC(=O)/C=C/CCl
  OC1(/C=C/CCl)CC=CC1   barrier 58.8 ± 2.1 kcal/mol, energy change -3.4 ± 0.7 kcal/mol
  ClC/C=C/C1=CCCCO1   barrier 66.4 ± 0.7 kcal/mol, energy change -5.9 ± 0.7 kcal/mol
  CC1CCC(=C=CCCl)O1   barrier 67.3 ± 0.7 kcal/mol, energy change +12.7 ± 0.7 kcal/mol
  C=C=CC(=O)CCC=C.Cl   barrier 76.6 ± 0.8 kcal/mol, energy change +27.8 ± 0.7 kcal/mol  (loss of hydrogen chloride)
  OC1=CC(CCl)C=CCC1   barrier 90.0 ± 0.8 kcal/mol, energy change -6.1 ± 0.7 kcal/mol


Start: O=C(/C=C/C1CO1)Cc1ccccc1
  O=CC/C=C/C(=O)Cc1ccccc1   barrier 50.8 ± 2.1 kcal/mol, energy change -19.3 ± 0.6 kcal/mol
  CC(=O)/C=C/C(=O)Cc1ccccc1   barrier 63.4 ± 2.1 kcal/mol, energy change -28.3 ± 0.6 kcal/mol


Start: CC(=O)/C=C\Oc1ccccc1
  C/C(=C/C=O)Oc1ccccc1   barrier 46.7 ± 0.5 kcal/mol, energy change +2.1 ± 0.5 kcal/mol  ([1,5] shift of a group)
  CC1=C[C@@H]2O[C@@]23C=CC=C[C@@H]3O1   barrier 74.8 ± 2.1 kcal/mol, energy change +35.8 ± 0.5 kcal/mol


Start: O=C(/C=C\c1ccc(F)cc1)CCl
  FC1=C[C@@H]2C3=C[C@H]1O[C@@]2(CCl)C=C3   barrier 69.1 ± 0.9 kcal/mol, energy change +60.3 ± 0.9 kcal/mol


Start: C=CC(=O)CC(C)(C)C
  C=C(C)C.C=CC(=C)O   barrier 58.1 ± 0.4 kcal/mol, energy change +31.2 ± 0.4 kcal/mol
  C=C/C(O)=C/C(C)(C)C   barrier 70.1 ± 0.4 kcal/mol, energy change +9.4 ± 0.4 kcal/mol  ([1,3] hydrogen shift)
  C=C=C(O)CC(C)(C)C   barrier 71.3 ± 0.4 kcal/mol, energy change +24.9 ± 0.4 kcal/mol  ([1,3] hydrogen shift)
  CC1(C)CCCC(=O)C1   barrier 94.9 ± 0.4 kcal/mol, energy change -21.1 ± 0.4 kcal/mol


Start: C/C=C/C(=O)CB(O)O
  C=C(O)/C=C/C.O=BO   barrier 33.0 ± 0.6 kcal/mol, energy change +37.6 ± 0.6 kcal/mol
  C/C=C/C(O)=C/B(O)O   barrier 58.7 ± 0.6 kcal/mol, energy change +1.6 ± 0.6 kcal/mol  ([1,3] hydrogen shift)
  CC1CC(=O)CB(O)O1   barrier 68.0 ± 0.6 kcal/mol, energy change -7.7 ± 0.6 kcal/mol
  CCC1OB(O)CC1=O   barrier 71.6 ± 0.6 kcal/mol, energy change -3.1 ± 0.6 kcal/mol
  CC=C=C(O)CB(O)O   barrier 73.5 ± 0.6 kcal/mol, energy change +28.2 ± 0.6 kcal/mol  ([1,3] hydrogen shift)
  C=C=O.C=CC.O=BO   barrier 76.7 ± 0.6 kcal/mol, energy change +58.7 ± 0.7 kcal/mol